Isomers by computed energy, kcal/mol (electronic energies, gas phase; best shapes found)

C[C@@]12CO[C@@H](C1)OC2=O < C[C@@]12COC[C@@H]1OC2=O < CC(=C=O)COCC=O
0.0, 13.4 ± 0.4, 43.6 ± 0.4

C=C(C=O)COCC < C=C=COCOCC < C#CCOCOCC
0.0, 31.8 ± 0.3, 37.3 ± 0.3

C[C@@]1(N)O[C@H]2C[C@@H]1C[C@H]2O < CC(=N)[C@H]1C[C@@H](O)[C@@H](O)C1 < C/C(N)=C1/C[C@@H](O)[C@@H](O)C1 < CC(=N)[C@@H](C)C[C@H](O)C=O < CC(=N)C(CC=O)CCO
0.0, 0.9 ± 0.7, 6.9 ± 0.7, 11.5 ± 0.7, 14.8 ± 0.7

C[Si](N)(Cl)CC=N < C[SiH](Cl)/C(N)=C\N < C[Si@@H](Cl)[C@H](N)C=N < C[Si@H](N)[C@@H](Cl)C=N < C[Si@@H](Cl)[C@@H]1N[C@@H]1N
0.0, 36.1 ± 0.5, 36.8 ± 0.5, 44.8 ± 0.5, 49.7 ± 0.5

CC1BOCC(=C=CC=N)C1 < CC1BOCC(C#CCN)=C1 < CC1BOCC(=C=C=CN)C1 < C=CBOCC(=C)C=C=CN
0.0, 4.6 ± 0.8, 10.8 ± 0.8, 21.3 ± 0.8

COCCCC(=N)OC < COCCC1COCN1 < COCCC(=N)COC < CO/C=C(/N)CCOC
0.0, 7.5 ± 0.6, 14.1 ± 0.6, 19.1 ± 0.6